Computed barriers and reaction energies (gas phase, no zero-point energy; reactants and products apart; machine-learned potential, ±0.6 kcal/mol)

C1C2P1O[C:2]2=[S:1].C=[C:3]=C[CH3:4]>>C=[C:3](C=[CH2:4])[S:1][C@@H:2]1OP2C[C@H]21
broken C4–H5; formed S1–C3, C2–H5
ΔE = -21 kcal/mol   Ea = 29 kcal/mol

C1C2P1O[C:2]2=[S:1].C[CH:4]=C=[CH2:3]>>C[C:4]#C[CH2:3][S:1][C@@H:2]1OP2C[C@H]21
broken C4–H5; formed S1–C3, C2–H5
ΔE = -10 kcal/mol   Ea = 32 kcal/mol

C1C2P1O[C:2]2=[S:1].C[CH:4]=C=[CH2:3]>>C[C@@H:4](C#[CH:3])[S:1][C@@H:2]1OP2C[C@H]21
broken C3–H5; formed S1–C4, C2–H5
ΔE = -6 kcal/mol   Ea = 33 kcal/mol

---

CB(C)[C:2](C)([O:1]C)[NH2:3]>>CB(C)[C:2](C)=[NH:3].C[OH:1]
broken O1–C2, N3–H4; formed O1–H4
ΔE = 14 kcal/mol   Ea = 52 kcal/mol

CO[C:1](C)([NH2:2])[B:3](C)C>>CO[C:1](C)=[NH:2].C[BH:3]C
broken C1–B3, N2–H4; formed B3–H4
ΔE = 12 kcal/mol   Ea = 52 kcal/mol

COC([CH3:1])([NH2:2])[B:3](C)C>>COC1([NH3+:2])[CH2:1][B-:3]1(C)C
broken C1–H4; formed C1–B3, N2–H4
ΔE = 37 kcal/mol   Ea = 66 kcal/mol